Computed reactions and their energies (gas phase, no zero-point energy; products apart; ±0.5 kcal/mol)

From BC(F)/C(F)=C1/CC1=O

| product | reaction energy (kcal/mol) |
|---|---|
| B/C(F)=C(/F)C1=C(O)C1 | 0 |

* * *

From CC#CN=C=CNO

| product | reaction energy (kcal/mol) |
|---|---|
| CC#C/N=C(\O)C=N | -69 |
| CC#C/N=C/C=N/O | -31 |
| CC#C/N=C\[C]NO | 7 |
| CC#C[N+]#CCN[O-] | 21 |
| CC#CN=C=C=N.O | -12 |
| C=C=C1N=C1CNO | 11 |
| C=C=C=N/C=C\NO | -12 |
| CC=C=NC#CNO | 3 |

* * *

From FC1COO1

| product | reaction energy (kcal/mol) |
|---|---|
| C=O.O=CF | -63 |
| C1=COO1.F | 21 |

* * *

From FC(F)(F)c1ccc(C2COO2)cc1

| product | reaction energy (kcal/mol) |
|---|---|
| C=O.O=Cc1ccc(C(F)(F)F)cc1 | -56 |

* * *

From C=CCC1COO1

| product | reaction energy (kcal/mol) |
|---|---|
| C=CCC=O.C=O | -53 |
| C=C/C=C\COO | -8 |

* * *

From C1CC1C1COO1

| product | reaction energy (kcal/mol) |
|---|---|
| C=O.O=CC1CC1 | -56 |

* * *

From C#CCC1COO1

| product | reaction energy (kcal/mol) |
|---|---|
| C#CCC=O.C=O | -52 |
| C#C/C=C/COO | -6 |

* * *

From C1CC(C2COO2)C1

| product | reaction energy (kcal/mol) |
|---|---|
| C=O.O=CC1CCC1 | -54 |

* * *

From CC(=O)C1COO1

| product | reaction energy (kcal/mol) |
|---|---|
| C=O.CC(=O)C=O | -52 |

* * *

From O=C(O)C1COO1

| product | reaction energy (kcal/mol) |
|---|---|
| C=O.O=CC(=O)O | -53 |

* * *

From NC(=O)C1COO1

| product | reaction energy (kcal/mol) |
|---|---|
| C=O.NC(=O)C=O | -51 |
| N=C(O)C1COO1 | 13 |
| N/C(O)=C1/COO1 | 29 |

* * *

From C#CC1COO1

| product | reaction energy (kcal/mol) |
|---|---|
| C#CC=O.C=O | -53 |